Loss of formic acid: 6 computed examples (gas phase, electronic energies; products apart; closed-shell steps only)

(reaction energy; kcal/mol)
- OCOCc1ccc(Cl)cc1 → C=C1C=CC(Cl)=CC1.O=CO: 19.6 ± 0.8
- O=C1C[C@H](C(O)O)[C@@H](Cl)SO1 → O=C1CCC(Cl)SO1.O=CO: 2.7 ± 0.8
- OC=C=C(F)OCO → O=CO.OCC#CF: 14.1 ± 0.6
- OCOCc1ccccc1 → C=C1C=CC=CC1.O=CO: 19.8 ± 0.4
- OCCCOCO → CCCO.O=CO: -9.6 ± 0.3
- C[C@H]1C=CO[C@@]1(C)OC=O → C=C1OC=CC1C.O=CO: 16.6 ± 0.4